Computed barriers and reaction energies (electronic energies, gas phase; relative to separate molecules; from a machine-learned potential, ±0.6 kcal/mol)

reactant: FC[c:1]1cc[cH:2]o1.[CH2:3]=[PH:4]
product: FC[C@:1]12C=C[C@H:2](O1)[PH:4][CH2:3]2
bonds: formed C1–C3, C2–P4
reaction energy: -21 kcal/mol
barrier: 9 kcal/mol

reactant: F[CH2:1]c1occ[cH:2]1.[CH2:3]=[PH:4]
product: F/[CH:1]=C1/OC=C[CH:2]1[PH:4][CH3:3]
bonds: broken C1–H5; formed C2–P4, H5–C3
reaction energy: -10 kcal/mol
barrier: 26 kcal/mol

reactant: C=[PH:3].FC[c:1]1cc[cH:2]o1
product: C=[P:3][C:1]1(CF)C=C[CH2:2]O1
bonds: broken P3–H4; formed C1–P3, C2–H4
reaction energy: -5 kcal/mol
barrier: 37 kcal/mol

---

reactant: CC(=O)O[C:1](C)=[O:2].[O+](=[CH2:3])[O-:4]
product: CC(=O)O[C:1]1(C)[O:2][CH2:3]O[O:4]1
bonds: formed C1–O4, O2–C3
reaction energy: -49 kcal/mol
barrier: -8 kcal/mol

reactant: CC(=O)OC(=[O:1])[CH3:2].[O+](=[CH2:3])[O-:4]
product: CC(=O)OC([O:1][CH2:3]O[OH:4])=[CH2:2]
bonds: broken C2–H5; formed O1–C3, H5–O4
reaction energy: -31 kcal/mol
barrier: 11 kcal/mol